Computed activation energies (gas phase, no zero-point energy; ±0.5 kcal/mol)

reactant: C#Cc1ccc([O:2][O:3][CH3:4])[cH:1]c1
product: C#CC1=C[CH2:1]C(=[O:2])C=C1.[O:3]=[CH2:4]
bonds: broken O2–O3, C4–H5; formed C1–H5
barrier: 20.6 kcal/mol

reactant: CCC[CH:1]([F:2])[SiH2:3]C
product: CCC[CH2:1][SiH:3](C)[F:2]
bonds: broken C1–F2, Si3–H4; formed C1–H4, F2–Si3
barrier: 45.3 kcal/mol

reactant: CC[CH2:1][CH:2]([SiH2]C)[F:3]
product: CC/[CH:1]=[CH:2]/[SiH2]C.[FH:3]
bonds: broken C1–H4, C2–F3; formed F3–H4
barrier: 54.9 kcal/mol

reactant: CC[CH2:1][CH:2]([SiH2]C)[F:3]
product: CC/[CH:1]=[CH:2]\[SiH2]C.[FH:3]
bonds: broken C1–H4, C2–F3; formed F3–H4
barrier: 56.1 kcal/mol

reactant: CCC[CH:1]([F:2])[SiH2:3]C
product: CCC/[CH:1]=[SiH:3]\C.[FH:2]
bonds: broken C1–F2, Si3–H4; formed F2–H4
barrier: 72.3 kcal/mol

reactant: CCC[CH:1]([F:2])[SiH2:3]C
product: CCC/[CH:1]=[SiH:3]/C.[FH:2]
bonds: broken C1–F2, Si3–H4; formed F2–H4
barrier: 72.6 kcal/mol